Calculated reactions, lowest barriers found (electronic energies, gas phase; products apart; closed-shell steps only; ±2 kJ/mol)

product, barrier, reaction energy (kJ/mol)

# NCC1CCPC1
C=C1CCPC1.N	303	54  (loss of ammonia)
C1=CPCC1.[CH2-][NH3+]	348	369
CCC1CNPC1	362	-19